Calculated relative energies of isomers, eV (gas phase, electronic energies; best shapes found; from a machine-learned potential)

isomer,energy
C=C1CC(C)CCC1=O,0.00
C=C1C[C@@H](C)[C@@H](C)C1=O,0.05 ± 0.02
C[C@@H]1CC(=C=O)C[C@@H]1C,0.46 ± 0.02
C[C@@H]1C[C@@]2(C)C(=O)C[C@@H]12,1.09 ± 0.02
C=CC(C)CC(C)=C=O,1.18 ± 0.02
C=C[C@@]1(C)C[C@@]1(C)C=O,1.26 ± 0.02

isomer,energy
C=C(C(=C)C(C)C)/C(C)=C\C,0.00
C=C/C(C)=C(\C)C(=C)C(C)C,0.02 ± 0.02
C=CC(=C)/C(C)=C(\C)C(C)C,0.14 ± 0.02

isomer,energy
CO/C=C1\OC[C@@H]2NN[C@H]1O2,0.00
CO/C=C(/C=N/N)OCC=O,0.33 ± 0.03
CO/C=C1\OC=COC1NN,0.45 ± 0.03
CO/C=C1\O[C@@H](C=O)[C@H]1NN,0.90 ± 0.03
CO/C=C\O/C=C\O/C=N/N,1.13 ± 0.03

isomer,energy
C/C=C/C(C)=N,0.00
C/C=C(\C)C=N,0.08 ± 0.02
CC1=NCC1C,0.50 ± 0.02
C[C@@H]1C=N[C@H]1C,0.66 ± 0.02
C[C@@H]1[C@@H]2N[C@]12C,1.95 ± 0.02

isomer,energy
CC/C(=N\C)SC,0.00
C/C=C(\CN)SC,0.28 ± 0.02
CCC(=S)CNC,0.34 ± 0.02
CCC1(CC)NS1,0.44 ± 0.02
CCC1(SC)CN1,0.61 ± 0.02
[CH2-]/[NH+]=C(\CC)SC,1.42 ± 0.02
CCC1(SC)[CH-][NH2+]1,2.79 ± 0.02

isomer,energy
C[C@@H]1CON[C@]1(O)CO,0.00
CC(CON)C(=O)CO,0.14 ± 0.03
CC(CON)/C(O)=C\O,0.71 ± 0.03

isomer,energy
CC1CN(C=O)N(C)P1C,0.00
CNP(CC=O)C(C)C=N,0.06 ± 0.03
C[C@@H]1CN2[C@H](O)CP1N2C,0.29 ± 0.03
C=NP(CC=O)C(C)CN,0.34 ± 0.03
CC1CNN(C)P1CC=O,0.68 ± 0.03

isomer,energy
C=NC(S)OCNCC(=O)O,0.00
CN(C=S)N(CO)CC(=O)O,0.20 ± 0.03
CN1C(S)OCN1CC(=O)O,0.36 ± 0.03
CN1N2COC1(S)C(O)(O)C2,0.71 ± 0.03
C[NH+]1C([S-])OCN1CC(=O)O,1.17 ± 0.03

isomer,energy
CCC1=NCC/C1=C\O,0.00
CCC#CC(O)CC=N,1.63 ± 0.03
C=CNC(=C=CO)CC,1.69 ± 0.03
CC[C@@]1(C#CO)N[C@@H]1C,2.43 ± 0.03

isomer,energy
CC(=O)N(C=O)SO,0.00
CC1(NC=O)OS1=O,0.69 ± 0.03
CC1=NC(SO)OO1,3.01 ± 0.03
CC1(SO)N=COO1,3.10 ± 0.03